Calculated reactions, lowest barriers found (electronic energies, gas phase; products apart; closed-shell steps only; machine-learned potential)

**CC(CO)(PS)C(=O)C#N**

| product | barrier (kcal/mol) | reaction energy (kcal/mol) |
|---|---|---|
| C/C(CO)=C(\O)C#N.P=S | 28.7 ± 0.8 | +27.1 ± 0.7 |
| CC1(CO)PS[NH+]=C=C1[O-] | 47.2 ± 0.8 | +36.1 ± 0.7 |
| C[C@@]1(PS)CO[C@@]1(O)C#N | 53.1 ± 0.7 | +11.8 ± 0.7 |
| C/C(CO)=P\S.N#CC=O | 57.7 ± 0.7 | +27.3 ± 0.7 |
| CC1(CO)C(=O)C(=N)P1S | 59.9 ± 2.2 | +6.3 ± 0.7 |
| CC1(PS)COC(=N)C1=O | 65.0 ± 0.7 | -9.0 ± 0.7 |

**CCC=C=CC1CCCSC1**

| product | barrier (kcal/mol) | reaction energy (kcal/mol) |
|---|---|---|
| C=CCC(C=C=CCC)CS | 81.9 ± 2.2 | +21.7 ± 0.8 |

**C=C/C=C(/C(=O)CC=C)[N+](=O)[O-]**

| product | barrier (kcal/mol) | reaction energy (kcal/mol) |
|---|---|---|
| C=C/C=C1/C(=O)CC2CON1O2 | 34.3 ± 0.8 | -6.8 ± 0.9 |
| C=CCC(=O)C1=[N+]([O-])OCC=C1 | 52.2 ± 2.2 | -0.9 ± 0.8 |
| C=C/C=C(\ON=O)C(=O)CC=C | 55.3 ± 0.8 | -3.0 ± 0.8 |

**C=C/C=C(\C(C)=O)C(=O)P(C)C**

| product | barrier (kcal/mol) | reaction energy (kcal/mol) |
|---|---|---|
| C=C=C/C(C(=O)P(C)C)=C(/C)O | 39.1 ± 0.9 | +18.3 ± 0.8 |
| C=C1OCCC=C1C(=O)P(C)C | 69.5 ± 0.8 | +1.3 ± 0.8 |
| C=CCC1(C(=O)P(C)C)CC1=O | 80.2 ± 2.2 | +26.8 ± 0.8 |